Easiest reactions found, calculated (gas phase, no zero-point energy; products apart; machine-learned potential)

N/C(O)=C1/NO1
- N=C([O-])C(=[NH2+])O: Ea = 36 ± 9 kJ/mol   reaction energy -266 ± 2 kJ/mol
- N.O=C=C1NO1: Ea = 174 ± 2 kJ/mol   reaction energy +119 ± 2 kJ/mol

C=C=C=C1BN(C)CN1N
- C=CC#CBN(C)CN=N: Ea = 184 ± 3 kJ/mol   reaction energy -1 ± 3 kJ/mol
- CC#CC1=[BH-]N(C)C[N+]1=N: Ea = 191 ± 3 kJ/mol   reaction energy -8 ± 3 kJ/mol
- CN1BC(C2=C(N)C2)=NC1: Ea = 249 ± 3 kJ/mol   reaction energy -84 ± 3 kJ/mol
- C=C=C=C1BN(C)[CH-]N1[NH3+]: Ea = 284 ± 3 kJ/mol   reaction energy +274 ± 3 kJ/mol
- CN1CN(N)C2C#CCB21: Ea = 368 ± 3 kJ/mol   reaction energy +154 ± 3 kJ/mol

COC(O)C(C)(C)CF
- CC(C)(C=O)CF.CO: Ea = 188 ± 3 kJ/mol   reaction energy +64 ± 3 kJ/mol
- CC(C)CF.COC=O: Ea = 359 ± 3 kJ/mol   reaction energy +7 ± 3 kJ/mol
- CO[C@H](C)[C@](C)(O)CF: Ea = 430 ± 3 kJ/mol   reaction energy +21 ± 3 kJ/mol